Addition: 25 computed examples (electronic energies, gas phase; relative to separate molecules; closed-shell steps only; from a machine-learned potential)

barrier, reaction energy in kcal/mol
CCO.CSC(=O)CC#N → CSC(=O)CC(=N)CCO: 92.2 ± 0.7, -12.3 ± 0.7
C1=NCON=C1.C=C(S)C(N)=O → NC(=O)[C@H](S)C[C@H]1C=NOC=N1: 31.2 ± 0.9, -32.4 ± 0.8
CC(=O)O.CSC(=O)CCO → CS/C(=C/CO)OC(C)(O)O: 47.1 ± 0.8, 23.6 ± 0.8
Cc1c[nH]c(=O)nn1.N=C1N=CCP1 → CC1=CNC(O)(/N=C2/N=CCP2)N=N1: 42.2 ± 1.0, 1.4 ± 1.0
CN.CSC(=O)CC(F)(F)F → CNC(O)(CC(F)(F)F)SC: 31.9 ± 0.8, -2.7 ± 0.8
C=COC.CSC(=O)CN → COC(C)NCC(=O)SC: 53.7 ± 0.7, -21.7 ± 0.7
C#[N+][O-].COCCC(=O)SC → COCC/C(O/C=N\[O-])=[S+]/C: 43.5 ± 2.1, 43.3 ± 2.1
CS.CSC(=O)CC(F)(F)F → CSOC(CC(F)(F)F)SC: 78.6 ± 2.2, 12.8 ± 0.8
CSC(=O)COC(F)(F)F.P → CSC(COC(F)(F)F)OP: 66.6 ± 0.8, -9.9 ± 0.8
CSC(=O)CCF.S → CSC(O)(S)CCF: 40.2 ± 0.6, 2.2 ± 0.6
C=P.CSC(=O)CC(F)(F)F → C=PC(O)(CC(F)(F)F)SC: 43.3 ± 0.8, -5.2 ± 0.8
CSC(=O)CC(C)C.c1c[nH]cn1 → CSC(=O)C[C@H](C)C[C@@H]1C=NCN1: 73.9 ± 0.9, 5.8 ± 0.9
N=COC(=O)Cl.OC1=CSBO1 → N[C@H](OC(=O)Cl)[C@H]1SBOC1=O: 11.5 ± 0.8, -37.2 ± 0.8
C=CCC(C)=N.ClC1=CCSS1 → CC(=N)C[C@H](C)[C@@]1(Cl)C=CSS1: 38.3 ± 0.8, -30.4 ± 0.8
C=P.CSC(=O)Cc1ccccc1 → C=PC1C=C(CC(=O)SC)C=CC1: 44.5 ± 0.9, 5.9 ± 0.9
COCC(=O)SC.NO → COCC(O)(NO)SC: 29.8 ± 0.6, -6.1 ± 0.6
C#N.C=CCC(=O)SC → CSC(=O)C/C=C/C=N: 64.3 ± 0.7, -12.4 ± 0.6
CSC(=O)CF.[SiH4] → CSC(CF)O[SiH3]: 40.0 ± 0.5, -31.3 ± 0.5
C=C(C)C=C=O.OC(Cl)=C=S → CC(C)(C=C=O)C(=S)C(=O)Cl: 12.7 ± 0.8, -48.5 ± 0.8
CSC(=O)CC(C)=O.O=CO → CSC(=O)CC(C)(O)OC=O: 9.7 ± 0.8, -9.3 ± 0.8
COCC(=O)SC.NO → COCC(O)(ON)SC: 40.5 ± 0.7, -0.5 ± 0.6
COCC(=O)SC.P → COCC(O)(P)SC: 52.0 ± 0.6, -2.2 ± 0.6
CSC(=O)Cc1ccc(Cl)cc1.S → CSC(=O)CC1=CC=C(Cl)CC1S: 58.9 ± 2.2, 9.2 ± 0.9
C=P.CSC(=O)Cc1ccc(Cl)cc1 → CPO/C(=C\c1ccc(Cl)cc1)SC: 23.9 ± 1.0, -18.1 ± 1.0
CS.CSC(=O)CC#N → CSC(=N)CC(=O)SC: 49.2 ± 0.6, -11.2 ± 0.6